Loss of chloride: 4 computed examples (electronic energies, gas phase; relative to separate molecules)

barrier in eV
- CNNC(C)Br.OC(Cl)C1CC1 → C/C=[NH+]/NC.OC(Br)C1CC1.[Cl-]: 0.62 ± 0.04
- COC([O-])CCl → COC1CO1.[Cl-]: 0.42 ± 0.02
- COC([O-])CCl → COC(C)=O.[Cl-]: 1.84 ± 0.02
- COC([O-])CCl → COCC=O.[Cl-]: 0.56 ± 0.02